Easiest reactions found, calculated (gas phase, no zero-point energy; relative to separate molecules; from a machine-learned potential, ±0.8 kcal/mol)

From C=C(S)NN.C=C1SN1OC

| product | barrier (kcal/mol) | reaction energy (kcal/mol) |
|---|---|---|
| CON1SC1CCC(=S)NN | 21.8 | -53.3 |